Calculated relative energies of isomers, kcal/mol (electronic energies, gas phase; best shapes found; ±0.8 kcal/mol)

N#CC[C@@H]1C(=O)OC[C@@H]1C=O  0.0
C=C(C=O)C(CC#N)C(=O)O  1.8
N#CCC(C=O)C(C=O)C=O  23.4
O=C1OC[C@H]2[C@@H]1C=C=N[C@@H]2O  42.9